Lowest calculated barriers found (gas phase, electronic energies; products apart; closed-shell steps only; machine-learned potential, ±0.6 kcal/mol)

C=C=N[C@@H](O)[Si@H](C)SC

| product | barrier (kcal/mol) | reaction energy (kcal/mol) |
|---|---|---|
| CC#N.CS[SiH](C)C=O | 23.9 | -10.5 |
| C=C=N.CS[SiH](C)C=O | 48.7 | +17.4 |
| C#C/N=C/[SiH](C)SC.O | 62.9 | +25.6 |

C[C@@H]1C[C@H]2N[C@@H](C)[C@@]12Cl

| product | barrier (kcal/mol) | reaction energy (kcal/mol) |
|---|---|---|
| C[C@H](N)[C@]1(Cl)C=C[C@H]1C | 66.5 | -6.3 |